Calculated start, saddle point and product (electronic energies, gas phase; machine-learned potential, ±0.6 kcal/mol)

FC1=[S+][BH2-][SiH2]CC1=S → FC1SB[SiH2]CC1=S (hydrogen shift)

Reactant (Å):
B 0.6 -1.4 -1.2
Si -1.1 -1.0 -0.1
C -0.5 0.2 1.3
C -0.0 1.4 0.6
S -0.8 2.8 0.6
C 1.2 1.4 -0.2
F 2.0 2.4 -0.1
S 1.7 0.2 -1.2
H 0.5 -1.5 -2.4
H 1.3 -2.2 -0.7
H -2.2 -0.3 -0.8
H -1.6 -2.2 0.6
H 0.4 -0.3 1.8
H -1.3 0.4 2.0

Transition state (Å), 19.7 kcal/mol above it:
B 0.8 -1.1 -0.9
Si -1.1 -1.2 -0.2
C -0.8 0.2 1.1
C 0.0 1.3 0.6
S -0.2 2.9 0.9
C 1.1 1.0 -0.4
F 2.3 1.4 0.0
S 0.8 0.7 -2.0
H 1.4 -1.7 -1.7
H 1.5 -0.9 0.1
H -2.1 -0.8 -1.2
H -1.5 -2.4 0.5
H -0.3 -0.3 1.8
H -1.7 0.6 1.5

Product (Å), at -28.4 kcal/mol:
B 0.2 -1.1 -1.6
Si -1.2 -1.1 -0.2
C -0.6 -0.0 1.2
C 0.0 1.2 0.6
S -0.8 2.5 0.3
C 1.5 1.0 0.1
F 2.1 2.2 -0.1
S 1.6 0.0 -1.4
H 0.3 -1.7 -2.6
H 2.0 0.4 0.9
H -2.5 -0.6 -0.7
H -1.5 -2.5 0.3
H 0.2 -0.6 1.8
H -1.4 0.2 1.9

Bond lengths, start to saddle to product (Å; atoms in order): B1-H10 1.21, 1.22, 3.42; C6-H10 3.58, 2.05, 1.09